[R]C(O)C(O)C=O: calculated barriers against R (gas phase, electronic energies; closed-shell steps only; lowest routes found)

R = methoxycarbonyl: COC(=O)[C@H](O)[C@@H](O)C=O → COC(=O)CO.O=CC=O

barrier, kcal/mol
O=C[C@H](O)[C@@H](O)CCl → O=CC=O.OCCCl: 105.4 ± 0.6
COC(=O)[C@H](O)[C@@H](O)C=O → COC(=O)CO.O=CC=O: 98.6 ± 0.5
O=CC(O)CO → CO.O=CC=O: 108.2 ± 0.2
O=C[C@H](O)[C@@H](O)F → O=CC=O.OCF: 108.6 ± 0.5
O=C[C@H](O)[C@@H](O)c1ccc(Cl)cc1 → O=CC=O.OCc1ccc(Cl)cc1: 105.0 ± 0.9
O=C[C@H](O)[C@@H](O)CC(=O)O → O=C(O)CCO.O=CC=O: 103.2 ± 0.4